[R]CS(=O)(=O)Cl with methylamine: computed barriers against R (gas phase, electronic energies; relative to separate molecules; lowest routes found; machine-learned potential, ±3 kJ/mol)

R = mercapto: CN.O=S(=O)(Cl)CS → CNS(=O)(=O)CS.Cl

barrier, kJ/mol
CN.O=S(=O)(Cl)CS → CNS(=O)(=O)CS.Cl: 81
CN.O=S(=O)(Cl)CF → CNS(=O)(=O)CF.Cl: 87
CN.O=S(=O)(Cl)Cc1cccs1 → CNS(=O)(=O)Cc1cccs1.Cl: 88
CN.O=S(=O)(Cl)CC1CC1 → CNS(=O)(=O)CC1CC1.Cl: 91
CN.O=S(=O)(Cl)Cc1ccccc1 → CNS(=O)(=O)Cc1ccccc1.Cl: 92
CN.O=S(=O)(Cl)CCF → CNS(=O)(=O)CCF.Cl: 92
CN.O=S(=O)(Cl)C[SiH3] → CNS(=O)(=O)C[SiH3].Cl: 96
CN.O=CCS(=O)(=O)Cl → CNS(=O)(=O)CC=O.Cl: 97
CN.NCCS(=O)(=O)Cl → CNS(=O)(=O)CCN.Cl: 100